Isomers, calculated energies in kcal/mol (gas phase, electronic energies; best shapes found; machine-learned potential)

CCC(C)/C(N)=C(\O)C(C)=N  0.0
CCC(C)C(=N)/C(O)=C(/C)N  0.2 ± 0.8
CC[C@@H](C)[C@]1(N)O[C@H]1C(C)=N  10.6 ± 0.8

CC(=N)C1=C[Si]2(CC2)NC1  0.0
CN[Si]1(C#CC(C)=N)CC1  27.3 ± 0.7
CC(=N)/C=C1/N(C)[Si]12CC2  47.0 ± 0.7

CNC1(C)NCCSN1  0.0
CN/C(C)=N/SCCN  0.0
C/N=C(/C)NSCCN  8.7 ± 0.7

FB(S)C=C=C=S  0.0
FCC(B=S)=C=S  18.0 ± 0.5
FC(=S)C1=CB1S  37.8 ± 0.5
FC1B(S)C1=C=S  50.2 ± 0.5

O=COC1CSCC(=O)S1  0.0
O=COC1CSCC(=S)O1  10.6 ± 0.7
O=COC1CSC=C(S)O1  14.5 ± 0.7
O=CCSCC(=O)SC=O  14.7 ± 0.7
O=CO/C=C\SCC(=O)S  15.5 ± 0.7
O=CO/C=C/SCC(=O)S  16.4 ± 0.7
O=CCSCC(=S)OC=O  21.6 ± 0.7
C=C(S)OC(C=S)OC=O  39.8 ± 0.7

C=C(C=S)/N=C(\C)S  0.0
C=C(C=S)/N=C(/C)S  0.2 ± 0.6
CC1=N/C(=C/SS)C1  5.0 ± 0.6
CC1(S)CC(C=S)=N1  7.3 ± 0.6
CC1([S-])CC(C=S)=[NH+]1  28.4 ± 2.1

CC(Cl)C=O  0.0
C/C(Cl)=C/O  3.8 ± 0.4
C=C(Cl)CO  11.4 ± 0.3
CC1(Cl)CO1  18.8 ± 0.3

CC(=O)O/C=C1\CO1  0.0
C=C(O)O/C=C1\CO1  28.6 ± 0.3
OC1=[O+][CH-]C2(CO2)C1  44.9 ± 2.0

C=CC(C)(O)C(Cl)=C=O  0.0
C[C@@H]1O[C@@]1(C)C(Cl)=C=O  7.7 ± 0.6
C[C@@]1(O)[C@@H]2C[C@@]1(Cl)C2=O  8.0 ± 0.7
C=CC1(C)OC(O)=C1Cl  10.4 ± 0.6
C=C1[C@@](C)(O)[C@]1(Cl)C=O  12.4 ± 0.6
C/C(O)=C/COC#CCl  36.2 ± 0.6

O=C(Br)ONCC=S  0.0
O=CCNOC(=S)Br  9.2 ± 0.6
BrS[C@]12ONC[C@H]1O2  18.6 ± 0.6
Br[C@@]12ONC[C@@H](O1)S2  19.1 ± 0.6